Loss of ethylene, calculated (gas phase, electronic energies; products apart; closed-shell steps only; machine-learned potential)

barrier, reaction energy in eV
C/C=C/C(CC)[SiH2]CC>>C=C.CC/C=C\[SiH2]CC  2.60 ± 0.03  1.14 ± 0.03
CC/N=N\CF>>C=C.N=NCF  2.61 ± 0.02  0.80 ± 0.02
CCC(O)(C#CO)C=O>>C=C.OC#C/C(O)=C\O  2.61 ± 0.02  1.45 ± 0.02
C=CCC(=C=CN)CC>>C=C.C=CCC#CCN  2.68 ± 0.03  1.32 ± 0.03
CCC(O)C(CSN)=C(C)C>>C=C.CC(C)/C(=C/O)CSN  2.70 ± 0.03  1.12 ± 0.03
CCOC(C)C(C)(C)C>>C=C.CC(O)C(C)(C)C  3.03 ± 0.02  0.79 ± 0.02
CCC/C(=N\O)OC>>C=C.C=C(NO)OC  3.10 ± 0.02  1.87 ± 0.02
C#CC(C=C)OCNCC>>C#CC(C=C)OCN.C=C  3.21 ± 0.03  0.90 ± 0.03
CC/C=C(/C)C(C)=O>>C=C.C=C(C)C(C)=O  3.29 ± 0.09  1.05 ± 0.01
CCC(Cl)N(O)CC>>C=C.CCC(Cl)NO  3.40 ± 0.02  1.12 ± 0.02